Calculated start, saddle point and product (gas phase, no zero-point energy; ±0.7 kcal/mol)

N#C/C=C\C(=O)C[N+](=O)[O-] → C=[N+]([O-])OC(C#N)C=C=O ([3,3] sigmatropic shift)

Start (Å)
C 1.28 1.41 0.24
C -0.05 1.57 0.15
C -1.07 0.58 -0.27
O -2.22 0.96 -0.40
C -0.74 -0.87 -0.58
C 2.00 0.20 -0.03
N 2.59 -0.76 -0.25
N -0.42 -1.64 0.66
O -0.27 -2.84 0.52
O -0.35 -1.02 1.71
H 1.90 2.25 0.54
H -0.47 2.54 0.37
H 0.12 -0.99 -1.24
H -1.62 -1.34 -1.02

Saddle point (Å), 48.2 kcal/mol above the start
C 0.94 0.63 0.73
C -0.16 1.37 0.08
C -1.08 0.72 -0.68
O -2.06 0.87 -1.35
C -0.62 -1.02 -0.59
C 2.05 0.23 -0.17
N 2.90 -0.07 -0.89
N -0.50 -1.26 0.75
O -1.27 -1.87 1.44
O 0.49 -0.60 1.43
H 1.36 1.21 1.54
H -0.26 2.43 0.26
H 0.33 -1.02 -1.12
H -1.43 -1.60 -1.02

Product (Å), 30.8 kcal/mol from the start
C 0.84 0.75 0.58
C -0.43 1.49 0.37
C -0.99 1.61 -0.82
O -1.47 1.75 -1.86
C -0.14 -2.04 -0.21
C 1.55 0.54 -0.70
N 2.09 0.36 -1.71
N -0.42 -1.26 0.80
O -1.47 -1.10 1.41
O 0.71 -0.50 1.28
H 1.50 1.31 1.24
H -1.00 1.83 1.22
H 0.86 -2.04 -0.59
H -0.95 -2.64 -0.59

Bond lengths, start to saddle to product (Å; atoms in order): C3–C5 1.52, 1.80, 3.79; C1–O10 3.28, 1.48, 1.44